Loss of bromide: 5 computed examples (electronic energies, gas phase; products in contact; closed-shell steps only; ±2 kJ/mol)

reaction energy in kJ/mol
- C=C(C)/C(=C(/C)N)C(C)Br → C=C(C)/C(=C\C)C(=C)[NH3+].[Br-]: 188
- BrONC1CCC=N1 → ONC1=[N+]=CCC1.[Br-]: -125
- CC(Br)C(N)N → CC(N)C=[NH2+].[Br-]: 44
- N[C@@H]1N(O)[C@@]1(Br)OCO → [Br-].[NH2+]=C/C(=N/O)OCO: -62
- CC(Br)C(N)N → C[C@@H]1[NH2+][C@@H]1N.[Br-]: 76